Calculated barriers (gas phase, no zero-point energy; relative to separate molecules; from a machine-learned potential, ±0.03 eV)

# C=C=NCCCl.C=NCC[SiH3]

| product | barrier (eV) |
|---|---|
| C=C([N-]CCCl)[N+](=C)CC[SiH3] | 0.73 |
| C#CN(CCCl)CNCC[SiH3] | 1.45 |
| C=CN(CCCl)C/N=C/C[SiH3] | 1.54 |